Isomers by computed energy, kcal/mol (gas phase, no zero-point energy; best shapes found; machine-learned potential, ±0.6 kcal/mol)

C=CC(C)C(=O)C(C)(C)S < C/C=C1/O[C@H](C)C[C@]1(C)S < C/C=C1/OC(C)SC1(C)C < C=COC1(CC)SC1(C)C < C=CO/C(=C/C)C(C)(C)S
0.0, 0.4, 0.6, 14.1, 24.1

---

C=C1C[NH+]=C(/C=N/[SiH2][S-])C1 < C=C1[CH-][NH+]=C(/C=N\S[SiH3])C1 < C=C1CNC(=C=NS[SiH3])C1
0.0, 23.4, 28.5

---

O=CCOP(=O)(O)S < O=CCOP(O)OS < OP1OOCC(S)O1 < O=CCOOP(O)S
0.0, 52.2, 87.1, 101.2

---

COC(=S)C(O)C(C)=O < COC(=S)/C(O)=C(/C)O < C=C(O)C(O)C(=S)OC < COC1=C(O)C(C)(O)S1 < CO[C@]1(S)O[C@H]1C(C)=O < C=C1O[C@](S)(OC)[C@@H]1O
0.0, 0.5, 12.3, 25.2, 26.1, 30.9

---

C/C=C(/CO)OC#CCl < C/C=C1/COC(Cl)[C]O1 < CC1C(Cl)=[C-][O+]=C1CO
0.0, 2.3, 8.9

---

C=CC([O-])(C=C)C(=O)OC < [CH-]=CC(O)(C=C)C(=O)OC < C=[C-]C(O)(C=C)C(=O)OC
0.0, 19.7, 20.3

---

C=[N+](COC)C(=N)Cl < COCN(C#[NH+])CCl < C[OH+]CN(C#N)CCl
0.0, 7.1, 16.4

---

C=C=C1CB(O)C1N < C=C=C1CC1(N)BO < C=C=C1C[BH-](O)C1=[NH2+] < C#CC1=C(N)[BH-]([OH2+])C1
0.0, 12.7, 22.8, 41.3

---

C[Si](C)(C)N1C=CCC1 < C[Si](C)(C)/N=C/C1CC1 < C[Si](C)(C)[NH+]1C=C[CH-]C1
0.0, 15.2, 52.9

---

C=CC([O-])(C=C)CF < [CH-]=CC(O)(C=C)CF < C=[C-]C(O)(C=C)CF < C=CC(O)(C=C)[CH-]F < C=CC1(CF)[CH-]CO1
0.0, 23.5, 24.2, 31.0, 45.2